Calculated start, saddle point and product (electronic energies, gas phase; machine-learned potential, ±2 kJ/mol)

CC[SiH3] → C=C.[SiH4] (loss of ethylene)

Start (Å)
C -0.48 -0.26 -0.45
C -0.75 -0.63 1.03
Si 1.13 0.65 -0.68
H -0.46 -1.16 -1.06
H -1.29 0.35 -0.85
H 0.04 -0.28 1.70
H -0.84 -1.70 1.17
H -1.67 -0.18 1.39
H 1.36 0.99 -2.10
H 1.11 1.90 0.11
H 2.25 -0.17 -0.19

Saddle point (Å), 339 kJ/mol above the start
C -0.88 -0.47 -0.54
C -0.64 -0.54 0.84
Si 1.04 0.56 -0.37
H -0.72 -1.35 -1.14
H -1.60 0.25 -0.91
H 0.75 0.18 1.16
H -0.28 -1.46 1.28
H -1.15 0.14 1.51
H 2.17 1.28 -1.05
H 0.14 1.73 -0.17
H 1.55 -0.83 -0.54

Product (Å), 120 kJ/mol from the start
C -1.49 -0.83 -0.32
C -1.27 -0.91 0.99
Si 1.73 0.94 -0.39
H -1.14 -1.60 -0.99
H -2.02 -0.00 -0.76
H 1.60 0.66 1.05
H -0.74 -1.74 1.43
H -1.62 -0.14 1.66
H 2.99 1.67 -0.63
H 0.60 1.77 -0.84
H 1.75 -0.32 -1.15

Bond lengths, start to saddle to product (Å; atoms in order): C1–Si3 1.87, 2.18, 3.68; C2–H6 1.09, 1.59, 3.27; Si3–H6 2.78, 1.60, 1.47


FC(F)(F)OCCBr → Br.C=COC(F)(F)F (loss of hydrogen bromide)

Start (Å)
C -0.32 0.37 0.50
C -1.45 1.08 -0.19
Br -0.87 1.91 -1.84
O 0.05 -0.75 -0.32
C 1.27 -1.24 -0.08
F 1.45 -2.30 -0.84
F 1.44 -1.59 1.20
F 2.24 -0.36 -0.36
H 0.54 1.03 0.63
H -0.66 0.01 1.47
H -2.25 0.40 -0.45
H -1.83 1.88 0.44

Saddle point (Å), 271 kJ/mol above the start
C -0.49 0.21 0.44
C -1.61 0.78 -0.14
Br -0.11 2.62 -1.41
O -0.07 -1.01 -0.11
C 1.22 -1.33 0.13
F 1.45 -2.50 -0.43
F 1.47 -1.42 1.44
F 2.07 -0.43 -0.37
H 0.08 1.20 -0.15
H -0.29 0.33 1.50
H -2.00 0.41 -1.08
H -2.12 1.59 0.35

Product (Å), 74 kJ/mol from the start
C -0.62 0.02 0.52
C -1.76 0.52 0.06
Br 0.62 3.02 -1.80
O -0.07 -1.10 -0.07
C 1.20 -1.39 0.29
F 1.57 -2.47 -0.36
F 1.31 -1.61 1.60
F 2.04 -0.40 -0.01
H -0.14 1.97 -1.22
H -0.08 0.42 1.37
H -2.27 0.08 -0.78
H -2.19 1.38 0.55

Bond lengths, start to saddle to product (Å; atoms in order): C1–H9 1.09, 1.28, 2.66; C2–Br3 1.94, 2.69, 3.92; Br3–H9 2.98, 1.91, 1.42


CC(=C=O)C(F)=S → CC1=C(F)SC1=O (ring closure (ring of 4))

Start (Å)
C -1.19 0.38 0.32
C 0.25 0.16 -0.10
C 1.10 1.19 -0.19
O 1.78 2.11 -0.25
C 0.80 -1.12 -0.42
F -0.13 -2.08 -0.30
S 2.31 -1.47 -0.88
H -1.39 1.44 0.47
H -1.86 0.01 -0.45
H -1.40 -0.14 1.25

Saddle point (Å), 28 kJ/mol above the start
C -1.21 0.49 0.34
C 0.15 0.06 -0.09
C 1.28 0.86 -0.28
O 1.82 1.89 -0.28
C 0.68 -1.18 -0.40
F -0.05 -2.27 -0.36
S 2.30 -1.14 -0.83
H -1.25 1.57 0.43
H -1.96 0.18 -0.39
H -1.48 0.05 1.31

Product (Å), 18 kJ/mol from the start
C -1.21 0.54 0.35
C 0.11 -0.00 -0.08
C 1.38 0.68 -0.33
O 1.79 1.79 -0.29
C 0.59 -1.23 -0.39
F -0.01 -2.39 -0.39
S 2.28 -0.96 -0.80
H -1.15 1.62 0.41
H -1.99 0.28 -0.36
H -1.50 0.15 1.32

Bond lengths, start to saddle to product (Å; atoms in order): C3–S7 3.01, 2.31, 1.93